Isomers, calculated energies in kcal/mol (electronic energies, gas phase; best shapes found)

NCN(C=O)CC(F)F < O/C=N\CNCC(F)F < NC/N=C/OCC(F)F
0.0, 13.8 ± 0.6, 18.8 ± 0.6

N#CCCN(C=O)CC(N)=O < N#CCCN(C=O)CC(=N)O < N#CCCN(C=O)/C=C(/N)O < NC1(O)CN(C=O)CC=C=N1
0.0, 16.5 ± 0.8, 21.8 ± 0.8, 48.8 ± 0.8

S=N/C=C1\C[C@@H]2C[C@H]1O2 < S=NC[C@]12[C]O[C@H](C1)C2 < S=NCC1=C2CC(C1)O2
0.0, 45.1 ± 2.1, 74.5 ± 2.1

N[C@@H]1CC=CC[C@H]1[SiH3] < C=CC([SiH3])C/C=C\N < C=CC(N)C/C=C/[SiH3]
0.0, 19.2 ± 0.6, 21.2 ± 0.6

CSCN(C=O)CBr < OC1CSCN1CBr < O=CCSCNCBr < CSCO/C=N/CBr < C[N+](C=O)(C[S-])CBr
0.0, 3.2 ± 0.6, 13.6 ± 0.6, 19.7 ± 0.6, 51.1 ± 0.6

CN(C=O)COC(F)(F)F < CO/C=N/COC(F)(F)F < C/N=C/OCOC(F)(F)F
0.0, 16.9 ± 0.7, 17.6 ± 0.7